Computed barriers for different R in [R]C1=CC1 with hydroxylamine (addition) (electronic energies, gas phase; relative to separate molecules; closed-shell steps only; lowest routes found; from a machine-learned potential, ±0.6 kcal/mol)

R = 2-furyl: C1=C(c2ccco2)C1.NO → NOC1(c2ccco2)CC1

barrier, kcal/mol
CN(C)C1=CC1.NO → CN(C)C1(ON)CC1: 27
FC(F)(F)OC1=CC1.NO → NOC1(OC(F)(F)F)CC1: 38
NC(=O)C1=CC1.NO → NOC1(C(N)=O)CC1: 39
NO.OCC1=CC1 → NOC1(CO)CC1: 39
COCC1=CC1.NO → COCC1(ON)CC1: 42
C1=C(c2ccco2)C1.NO → NOC1(c2ccco2)CC1: 43
FC(F)C1=CC1.NO → NOC1(C(F)F)CC1: 43
ClCC1=CC1.NO → NOC1(CCl)CC1: 43
Cc1ccc(C2=CC2)cc1.NO → Cc1ccc(C2(ON)CC2)cc1: 44
NO.[SiH3]C1=CC1 → NOC1([SiH3])CC1: 45